Easiest reactions found, calculated (gas phase, no zero-point energy; relative to the pair in contact; products in contact; from a machine-learned potential)

Reactions of C=[N+]([O-])[O-].Fc1ccc(C2CO2)cc1
  O=[N+]([O-])CCC([O-])c1ccc(F)cc1   energy change -24.2 ± 1.0 kcal/mol, activation energy 18.1 ± 1.0 kcal/mol
  C=[N+]([O-])OCC([O-])c1ccc(F)cc1   energy change 2.9 ± 1.0 kcal/mol, activation energy 19.6 ± 1.0 kcal/mol
  C=[N+]([O-])OC(C[O-])c1ccc(F)cc1   energy change 8.5 ± 1.0 kcal/mol, activation energy 25.5 ± 1.0 kcal/mol
  O=[N+]([O-])CC(C[O-])c1ccc(F)cc1   energy change -12.1 ± 1.0 kcal/mol, activation energy 28.3 ± 1.0 kcal/mol
  C=[N+]([O-])O.[O-]/C=C/c1ccc(F)cc1   energy change -23.9 ± 1.0 kcal/mol, activation energy 52.0 ± 2.2 kcal/mol